Partners for CC#CC=N: lowest computed barriers found (gas phase, no zero-point energy; relative to separate molecules)

| partner | products | barrier (kJ/mol) | reaction energy (kJ/mol) |
|---|---|---|---|
| hydroxyborane | CC=C=CNBO | 134 ± 2 | -232 ± 2 |
| 1,3-butadiene | CC1=C(C=N)CC=CC1 | 100 ± 3 | -251 ± 3 |
| phosphine | CC#CC(N)P | 137 ± 9 | -69 ± 2 |
| formic acid | C/C(=C\C=N)OC=O | 130 ± 2 | -113 ± 2 |
| hydroxylamine | CC(=C=C[NH-])[NH2+]O | 128 ± 2 | +99 ± 2 |
| isoprene | CC1=CCC(C=N)=C(C)C1 | 103 ± 3 | -253 ± 3 |
| furan | CC1=C(C=N)[C@H]2C=C[C@@H]1O2 | 111 ± 3 | -69 ± 3 |
| phosphaethene | CC1=C=CNPC1 | 63 ± 2 | -131 ± 2 |
| hydrogen cyanide | C=C=C(C=N)C=N | 144 ± 2 | -42 ± 2 |
| dimethylamine | CC(=C=C[NH-])[NH+](C)C | 86 ± 2 | +71 ± 2 |
| silane | CC=C=CN[SiH3] | 122 ± 2 | -157 ± 2 |
| aniline | CC#C[C@H]1N[C@@]2(N)C=C[C@@H]1C=C2 | 145 ± 4 | +65 ± 4 |
| methyl vinyl ether | COC1CC(C)=C=CN1 | 129 ± 3 | -50 ± 3 |
| ethanol | CCOC(C)=C=CN | 138 ± 2 | -71 ± 2 |
| acetic acid | CC#CC(N)OC(C)=O | 41 ± 3 | -53 ± 3 |